Isomers, calculated energies in kcal/mol (gas phase, no zero-point energy; best shapes found; machine-learned potential, ±0.6 kcal/mol)

| isomer | energy |
|---|---|
| C=C(CO)C(=O)CBr | 0.0 |
| O=C(CBr)C1COC1 | 13.9 |
| O/C(=C/Br)C1COC1 | 23.8 |

| isomer | energy |
|---|---|
| O=C1CONSC1=O | 0.0 |
| C=C(O)C(=O)SN=O | 0.2 |
| O=C1SN2OCC12O | 11.7 |
| O=C1CO[NH+]([S-])C1=O | 16.3 |
| O=C=C(O)CON=S | 32.8 |

| isomer | energy |
|---|---|
| COC[Si@H]1CP[C@H](C)C1 | 0.0 |
| CC[C@H]1COC[Si@@H]1CP | 6.0 |
| C/C=C/[Si](C)(P)COC | 6.4 |
| C/C=C/[SiH](CP)COC | 20.2 |

| isomer | energy |
|---|---|
| C=C1C=C[C@]2(C)[C@@H](Cl)[C@]12C | 0.0 |
| CC1=C(C)[C@]2(C=C1)C[C@@H]2Cl | 0.8 |
| CC1=CC=C2C[C@H](Cl)[C@@]12C | 7.6 |
| CC1(C)C=CC2=C1C(Cl)C2 | 15.7 |

| isomer | energy |
|---|---|
| CC(=O)C1OC(=C=C(F)S)[SiH2]1 | 0.0 |
| C[C@]1(O)C(C(F)=S)=C2O[C@H]1[SiH2]2 | 24.3 |
| C[C@]1(O)/C(=C(/F)S)[C-]2[O+]3[C@H]1[Si@@H]23 | 42.3 |
| C[C@]1(O)/C(=C(/F)[S-])C2=[SiH][C@@H]1[OH+]2 | 62.7 |

| isomer | energy |
|---|---|
| S[C@H]1C=C2C[C@H](C1)[C@@H](S)C2 | 0.0 |
| S[C@H]1C=C2C[C@H](C1)[C@H](S)C2 | 0.3 |
| C=CC(S)CC(=C)/C=C/S | 4.8 |

| isomer | energy |
|---|---|
| NB1C=CC=C(P)CC1N | 0.0 |
| NB1C=C[C@H]2P[C@H]2C[C@@H]1N | 1.2 |
| NB1CC=CC(P)=CC1N | 1.9 |
| NB1C=CC[C@]2(P)C[C@H]1N2 | 13.7 |
| C/C(P)=C\C=C/B(N)C=N | 16.1 |
| NB1[C@H]2CC(P)=CC[C@@H]1N2 | 19.4 |
| NB1CC=C[C@]2(P)C[C@H]1N2 | 19.6 |

| isomer | energy |
|---|---|
| C/N=C\C(=O)NC=N | 0.0 |
| CN1CC(O)=NC=N1 | 6.9 |
| CN1CC(=O)N=CN1 | 9.7 |
| C=NN/C=N\C(=C)O | 37.0 |
| C[N+]1=NCN=C([O-])C1 | 44.8 |

| isomer | energy |
|---|---|
| C[C@]1(S)OCC[C@H]1Cl | 0.0 |
| CC(=S)C(CO)CCl | 8.6 |
| C[C@]1(S)OC[C@H]1CCl | 17.7 |

| isomer | energy |
|---|---|
| C=NC(/C=C\Br)CCO | 0.0 |
| CN1OCCC1/C=C\Br | 24.1 |
| C=NOCC/C=C/CBr | 26.5 |